Computed barriers for different R in [R]CC(=S)OCF (gas phase, electronic energies; closed-shell steps only; lowest routes found; ±0.6 kcal/mol)

R = ethyl: CCCC(=S)OCF → CCCC=S.O=CF

barrier, kcal/mol
CC(=S)OCF → CC=S.O=CF: 72
FCOC(=S)Cc1ccc(Cl)cc1 → O=CF.S=CCc1ccc(Cl)cc1: 72
N#CCCC(=S)OCF → N#CCCC=S.O=CF: 72
CCCC(=S)OCF → CCCC=S.O=CF: 73
O=C(O)CC(=S)OCF → O=C(O)CC=S.O=CF: 74
COC(=O)CC(=S)OCF → COC(=O)CC=S.O=CF: 76